Calculated relative energies of isomers, kJ/mol (gas phase, no zero-point energy; best shapes found)

isomer,energy
B/C=C(\N)C(C)(C)C,0
BCCC(C)(C)C=N,51 ± 2
BC(C=N)CC(C)C,61 ± 2
B[C@H]1CC(C)(C)[C@@H]1N,78 ± 2

isomer,energy
C=C=C(F)C(=O)OC,0
COC(=O)C#CCF,7 ± 2
COC(O)=C=C=CF,137 ± 2

isomer,energy
O=C(O)COC(=S)Cl,0
O=C(Cl)SC(=O)CO,5 ± 2
O=C1COC(S)(Cl)O1,8 ± 2
O=C(CO)OC(=S)Cl,50 ± 2

isomer,energy
C/N=C\C1=[N+](C)[C-]=C(O)C1,0
C=C1[C@H]2N(C)[C@@]2(O)[C]N1C,4 ± 3
C=C(/C=N\C)[N+](C)=C=C[O-],18 ± 3
C=C(/C=N\C)N(C)C#CO,34 ± 3

isomer,energy
C#C[C@](C)(O)[C@](N)(C=C)OC,0
C=C[C@](N)(OC)[C@@]1(C)OC1=C,11 ± 3
C#C[C@]1(C)O[C@@H](C)[C@]1(N)OC,23 ± 3

isomer,energy
O=C(F)C1=CCCCO1,0
C=CCCC(=O)C(=O)F,41 ± 3
C=CC/C=C(\O)C(=O)F,52 ± 3
O/C(F)=C1\C=CCCO1,107 ± 3

isomer,energy
C=C/C(C)=N/OC=O,0
CC1=CCN1OC=O,89 ± 2
C=C1[C@H]2CN1O[C@H]2O,158 ± 2

isomer,energy
C=C1N=CC=CS1,0
C#CC1CC(=N)S1,119 ± 2
CC1=NC=C=CS1,131 ± 2
C=C1NC=C=CS1,170 ± 2
C#C/C=N\C(=C)S,175 ± 2

isomer,energy
C=CC(=O)C(N)C(C)=O,0
C=CC1=CC(C)(O)NO1,164 ± 3
C=C/C(=C/C(C)=O)ON,190 ± 3
CC(=O)C1CC=C1ON,229 ± 3

isomer,energy
N/C=N\N=P,0
N=C/N=N/P,62 ± 2
PN1N=CN1,150 ± 2
P[N+]1=NC[N-]1,208 ± 2
PN1[CH-][NH+]=N1,209 ± 3
[PH-]N1NC=[NH+]1,316 ± 2